Calculated relative energies of isomers, eV (gas phase, electronic energies; best shapes found; machine-learned potential, ±0.02 eV)

| isomer | energy |
|---|---|
| CC(=O)NC(Cl)CCC=O | 0.00 |
| CC(=O)N[C@@H](Cl)C[C@H]1CO1 | 0.94 |
| C=C(O)N[C@@H](Cl)C[C@H]1CO1 | 1.99 |

---

| isomer | energy |
|---|---|
| N#CCCC(Cl)C(F)F | 0.00 |
| N=C1CCC1(Cl)C(F)F | 0.91 |
| N=C=CCC(Cl)C(F)F | 1.14 |

---

| isomer | energy |
|---|---|
| C[C@@H](N)[C@]1(C)S[C@@H]1C | 0.00 |
| CC(C)C(=S)C(C)N | 0.05 |
| C/C(S)=C(/C)C(C)N | 0.23 |
| C=C([C@@H](C)N)[C@@H](C)S | 0.31 |
| C/C=C(/SC)C(C)N | 0.38 |
| C=C[C@@](C)(S)[C@@H](C)N | 0.40 |

---

| isomer | energy |
|---|---|
| CSCC=C=CCl | 0.00 |
| C#CC(CCl)SC | 0.05 |
| C#CC(Cl)CSC | 0.10 |
| CSCC1C=C1Cl | 0.87 |